Retro-[4+2] cycloaddition, calculated (electronic energies, gas phase; products apart; closed-shell steps only; from a machine-learned potential, ±0.6 kcal/mol)

(reaction energy; kcal/mol)
- CC1=NCNC(Cl)N1C → C=N/C(C)=N/C.N=CCl: 41.5
- CC1(C)NC=CCO1 → C=CC=N.CC(C)=O: 16.7
- OC1C=NOSC1 → C=S.O=N/C=C\O: 28.1
- C[C@H]1C=C=C[C@H](NO)C1 → C#C/C=C\NO.C=CC: 12.9
- CC1=C[C@]2(F)CC[C@@]1(C)C2 → C=C.CC1=C(C)CC(F)=C1: 34.3
- C[C@H](N)[C@H]1COC=C(Br)C1 → C=C(Br)C=O.C=CC(C)N: 29.9
- CC1=C(N)NC=CN1C → C/N=C/C=N.CC#CN: 45.9
- NCNC1=CNOCC1 → C=C(C=N)NCN.C=O: -14.4
- OCC1=C=NCCO1 → C=NC#CCO.C=O: 12.1
- OCC1=C=NCCO1 → C=C.N#CC(=O)CO: -31.3
- C=CC1=C=NC(NC)SC1 → C=CC#C/N=C/NC.C=S: 20.8
- CC1=C=NCC([SiH3])C1 → C=C(C)C#N.C=C[SiH3]: -16.4